Lowest calculated barriers found (gas phase, no zero-point energy; reactants and products apart; closed-shell steps only)

Reactions of CC(C)(C)OCN=O

| product | barrier (kcal/mol) | reaction energy (kcal/mol) | kind |
|---|---|---|---|
| CC1(C)C[NH+]([O-])CO1 | 44 ± 2 | 0 ± 1 |  |
| CC(C)(C)O/C=[NH+]/[O-] | 49 ± 1 | -5 ± 1 | [1,2] hydrogen shift |
| CC(C)(C)O/C=N/O | 59 ± 1 | -20 ± 1 | [1,3] hydrogen shift |
| C=O.CC(C)(C)N=O | 59 ± 1 | +10 ± 1 | loss of formaldehyde |
| C=C(C)C.O=NCO | 63 ± 1 | +14 ± 1 |  |
| C=NOC.CC(C)=O | 82 ± 1 | -2 ± 1 | loss of acetone |

Reactions of O[C@@H]1CCC[C@H]1Cl

| product | barrier (kcal/mol) | reaction energy (kcal/mol) | kind |
|---|---|---|---|
| Cl.OC1C=CCC1 | 56 ± 1 | +19 ± 1 | loss of hydrogen chloride |
| ClC1C=CCC1.O | 69 ± 1 | +12 ± 1 | loss of water |
| CCCC(Cl)C=O | 85 ± 1 | +8 ± 1 |  |
| O=C1CCCC1Cl.[H][H] | 91 ± 1 | +23 ± 1 | loss of hydrogen |

Reactions of C[C@@H]1N=N[C@@H]1O.O=CCC(O)F

| product | barrier (kcal/mol) | reaction energy (kcal/mol) | kind |
|---|---|---|---|
| CC1=NN([C@H](O)C[C@@H](O)F)[C@@H]1O | 34 ± 1 | -22 ± 1 | addition |

Reactions of BC(F)(S)C=C.C=C1CON1

| product | barrier (kcal/mol) | reaction energy (kcal/mol) | kind |
|---|---|---|---|
| FC1(CCCC2=NOC2)[BH2-][SH+]1 | 18 ± 1 | -48 ± 1 |  |

Reactions of CN(C)C([SiH3])S

| product | barrier (kcal/mol) | reaction energy (kcal/mol) | kind |
|---|---|---|---|
| C[NH+](C)C([SiH3])[S-] | 29 ± 1 | +17 ± 1 | [1,3] hydrogen shift |
| C[NH+](C)C([SiH2-])S | 52 ± 1 | +41 ± 1 | [1,3] hydrogen shift |
| C[N+](C)=C[SiH2][S-].[H][H] | 59 ± 1 | +12 ± 1 | loss of hydrogen |
| C[NH+](C)[C-]([SiH3])S | 70 ± 1 | +40 ± 1 | [1,2] hydrogen shift |
| CN(C)C([SiH3])=S.[H][H] | 74 ± 1 | +16 ± 1 | loss of hydrogen |
| CN1C[SiH2]C1S.[H][H] | 85 ± 1 | +31 ± 1 | loss of hydrogen |

Reactions of CPC(C)CN.CSC(=O)CS

| product | barrier (kcal/mol) | reaction energy (kcal/mol) | kind |
|---|---|---|---|
| CS[C@@H](CS)OP(C)[C@H](C)CN | 56 ± 1 | -16 ± 1 | addition |
| CSP(C)C(C)CN.O=CCS | 56 ± 1 | -3 ± 1 |  |
| CPC(CN)CC(=O)CS.CS | 72 ± 1 | +7 ± 1 |  |